Lowest calculated barriers found (gas phase, electronic energies; machine-learned potential)

reactant: O=C1N=C(O)COC(=S)S1
product: O=C=NC1(O)COC(=S)S1
reaction energy: -7.5 ± 0.7 kcal/mol
barrier: 32.1 ± 0.7 kcal/mol

reactant: O=C1N=C(O)COC(=S)S1
product: O=C1COC(=S)SC(=O)N1
reaction energy: -11.1 ± 0.7 kcal/mol
barrier: 34.2 ± 0.7 kcal/mol

reactant: O=C1N=C(O)COC(=S)S1
product: O=C=N/C(O)=C\OC(=S)S
reaction energy: 9.1 ± 0.7 kcal/mol
barrier: 35.1 ± 0.7 kcal/mol

reactant: O=C1N=C(O)COC(=S)S1
product: O=C=NC(=O)COC(=S)S
reaction energy: -7.8 ± 0.7 kcal/mol
barrier: 48.6 ± 0.7 kcal/mol

reactant: O=C1N=C(O)COC(=S)S1
product: C=C(O)n1sc(=O)sc1=O
reaction energy: -6.7 ± 0.7 kcal/mol
barrier: 49.7 ± 2.1 kcal/mol